Isomers by computed energy, eV (electronic energies, gas phase; best shapes found; machine-learned potential)

isomer,energy
NCc1ccno1,0.00
N=C/C=C(\[O-])C=[NH2+],0.20 ± 0.02
N/C=C1/C=CNO1,1.17 ± 0.02

isomer,energy
C/N=N/C=C(/C)C(C)C,0.00
CNN=C=C(C)C(C)C,0.60 ± 0.03
C=[NH+][N-]/C=C(\C)C(C)C,0.85 ± 0.03
CN/N=C1/CC1C(C)C,1.01 ± 0.03
C/N=N/[C]C(C)C(C)C,1.05 ± 0.03

isomer,energy
CC1=CNNC(C)C1=C(C)C,0.00
C=C(C)C1=C(C)CNNC1C,0.01 ± 0.03
CC1=CNN[C@@H](C)[C@]12C[C@H]2C,0.32 ± 0.03

isomer,energy
C/C=C/C(C)(C)CC,0.00
C=C(C)C(C)(C)CC,0.02 ± 0.01
C=CCC(C)(C)CC,0.10 ± 0.01
CCC(C)(C)C1CC1,0.38 ± 0.01

isomer,energy
CCO/N=C/C(C=N)C(C)C,0.00
CCO/N=C/[C@@H]1[C@H](C)C[C@H]1N,0.25 ± 0.03
C=CCC(N)/C=C\NOCC,0.83 ± 0.03

isomer,energy
C=C(C=N)/C=N/C=O,0.00
C=C(C=N)C(=N)C=O,0.12 ± 0.02
N=C=C1COCC1=N,0.49 ± 0.02
CC1(C=N)N=C1C=O,1.19 ± 0.02
C=C(C=N)C1=NC1O,1.19 ± 0.02

isomer,energy
N#CC(=S)C1=CCC1,0.00
N#CC1=C2CCC2S1,0.76 ± 0.02
N=C=C1SC2CC=C12,2.24 ± 0.02

isomer,energy
C=CC(=C)CS,0.00
C1CC2(C1)CS2,0.14 ± 0.02
SCC1=CCC1,0.38 ± 0.02

isomer,energy
CC1CC(=O)C(C(=O)O)=N1,0.00
CC1CC(=O)C(=C=O)N1O,2.52 ± 0.03
CC(CC(=O)C=C=O)N=O,2.92 ± 0.03
CCCC(=O)C(=C=O)N=O,2.96 ± 0.03
CC(C=C=O)N(O)C=C=O,3.80 ± 0.03
CC(CC(=O)C#CO)N=O,4.49 ± 0.03

isomer,energy
C/C(=C\P)S[Si](C)([S-])C#[O+],0.00
C=C1[C@H](P)OC(=S)[Si@@]1(C)S,0.80 ± 0.03
C[C@@]12S[Si@]1(C)C(=S)O[C@H]2P,1.04 ± 0.03
C[C@@]1(C(=O)P)S[Si@]1(C)C=S,1.09 ± 0.03
C/C=C(\P)OC(=S)[Si](C)=S,1.32 ± 0.03